Computed activation energies (gas phase, electronic energies; closed-shell steps only; ±3 kJ/mol)

reactant: CC([O:3][NH:2][CH2:1]S(C)(=O)=O)=[O:4]
product: CC(=[O:3])[OH:4].CS(=O)(=O)[CH:1]=[NH:2]
bonds: broken C1-H5, N2-O3; formed O4-H5
barrier: 171 kJ/mol

reactant: CC(=O)ONCS(=O)([CH3:1])=[O:2]
product: CC(=O)ONCS(=O)(=[CH2:1])[OH:2]
bonds: broken C1-H3; formed O2-H3
barrier: 268 kJ/mol

reactant: CS(=O)(=O)CNOC([CH3:1])=[O:2]
product: CS(=O)(=O)CNOC(=[CH2:1])[OH:2]
bonds: broken C1-H3; formed O2-H3
barrier: 339 kJ/mol

reactant: CC([O:3][NH:2][CH2:1]c1ccco1)=[O:4]
product: CC(=[O:3])[OH:4].c1coc([CH:1]=[NH:2])c1
bonds: broken C1-H5, N2-O3; formed O4-H5
barrier: 183 kJ/mol

reactant: CC(=O)ONC[c:1]1[cH:2]cc[o:3]1
product: CC(=O)ONC[CH:1]=[C:2]=CC=[O:3]
bonds: broken C1-O3, C2-H4; formed C1-H4
barrier: 389 kJ/mol

reactant: CC([O:3][NH:2][CH2:1][B:5](O)O)=[O:4]
product: CC(=[O:3])[O:4][B:5](O)O.[CH2:1]=[NH:2]
bonds: broken C1-B5, N2-O3; formed O4-B5
barrier: 103 kJ/mol

reactant: CC([O:3][NH:2][CH2:1][B:5](O)O)=[O:4]
product: CC(=[O:3])[OH:4].O[B:5](O)[N:2]=[CH2:1]
bonds: broken C1-B5, N2-O3, N2-H6; formed N2-B5, O4-H6
barrier: 146 kJ/mol

reactant: CC([O:3][NH:2][CH2:1]B(O)O)=[O:4]
product: CC(=[O:3])[OH:4].OB(O)[CH:1]=[NH:2]
bonds: broken C1-H5, N2-O3; formed O4-H5
barrier: 160 kJ/mol